Calculated reactions, lowest barriers found (gas phase, no zero-point energy; reactants and products apart; closed-shell steps only; machine-learned potential, ±0.6 kcal/mol)

Reactant: COO/C(=C\O)CCl
Product: C=O.O=C(CO)CCl
Barrier: 13 kcal/mol
Reaction energy: -53 kcal/mol

---

Reactant: NC1(F)COC=C(O)S1
Product: N=C(F)COCC(O)=S
Barrier: 38 kcal/mol
Reaction energy: -3 kcal/mol

Reactant: NC1(F)COC=C(O)S1
Product: N=C(F)CO/C=C(/O)S
Barrier: 45 kcal/mol
Reaction energy: 12 kcal/mol

Reactant: NC1(F)COC=C(O)S1
Product: NC1(F)COCC(=O)S1
Barrier: 56 kcal/mol
Reaction energy: -15 kcal/mol

Reactant: NC1(F)COC=C(O)S1
Product: NC(F)(S)COC=C=O
Barrier: 63 kcal/mol
Reaction energy: 21 kcal/mol

---

Reactant: C=C1CC(N)(CC)CO1
Product: C=C1CC(CC)=CO1.N
Barrier: 77 kcal/mol
Reaction energy: 14 kcal/mol

Reactant: C=C1CC(N)(CC)CO1
Product: C=C1C/C(=C\C)CO1.N
Barrier: 80 kcal/mol
Reaction energy: 18 kcal/mol

Reactant: C=C1CC(N)(CC)CO1
Product: CCC1(N)[CH-][O+]=C(C)C1
Barrier: 85 kcal/mol
Reaction energy: 47 kcal/mol

Reactant: C=C1CC(N)(CC)CO1
Product: C=C=CC(N)(CC)CO
Barrier: 89 kcal/mol
Reaction energy: 26 kcal/mol

Reactant: C=C1CC(N)(CC)CO1
Product: C=C(C)OCC(=N)CC
Barrier: 98 kcal/mol
Reaction energy: 10 kcal/mol

Reactant: C=C1CC(N)(CC)CO1
Product: C=C(CC(=N)CC)OC
Barrier: 102 kcal/mol
Reaction energy: 13 kcal/mol

Reactant: C=C1CC(N)(CC)CO1
Product: C=C1CC(=N)CO1.CC
Barrier: 103 kcal/mol
Reaction energy: 20 kcal/mol

---

Reactant: N=C(F)C#[N+][O-].NCP
Product: N=C(F)/C(=N/O)PCN
Barrier: 37 kcal/mol
Reaction energy: -40 kcal/mol